Calculated reactions and barriers (gas phase, electronic energies; products apart; closed-shell steps only; machine-learned potential)

N[C@H:1]1N[C@@H:2]1C(=O)O → [NH2+]=[CH:1]N/[CH:2]=C(\[O-])O (ring opening): broken C1–C2; barrier 31.0 ± 0.5 kcal/mol   ΔE = 1.5 ± 0.5 kcal/mol

N[C@H:1]1N[C@@H:2]1C(=O)O → [NH2+]=[CH:1]N/[CH:2]=C(/[O-])O (ring opening): broken C1–C2; barrier 36.9 ± 0.5 kcal/mol   ΔE = 7.5 ± 0.5 kcal/mol

O=C(O)[C@@H]1[C@@H:1]([NH2:3])[NH:2]1 → O=C(O)C([CH:1]=[NH:3])[NH2:2] (rearrangement): broken C1–N2, N3–H4; formed N2–H4; barrier 52.1 ± 2.1 kcal/mol   ΔE = -9.1 ± 0.5 kcal/mol

O=C(O)[C@@H:3]1[C@@H:1]([NH2:4])[NH:2]1 → [O-]/C(O)=[CH:3]/[NH2+:2][CH:1]=[NH:4] (rearrangement): broken C1–C3, N4–H5; formed N2–H5; barrier 62.2 ± 0.5 kcal/mol   ΔE = 32.2 ± 0.5 kcal/mol

N[C@H:1]1[NH:2][C@@H:3]1C(O)=[O:4] → N[C:1](=[NH:2])[CH:3]=C(O)[OH:4] (rearrangement): broken C1–H5, N2–C3; formed O4–H5; barrier 79.5 ± 0.5 kcal/mol   ΔE = -14.8 ± 0.5 kcal/mol

N[C@H]1N[C@@H:1]1C(O)=[O:2] → NC1N[C:1]1=C(O)[OH:2] ([1,3] hydrogen shift): broken C1–H3; formed O2–H3; barrier 80.4 ± 0.5 kcal/mol   ΔE = 40.9 ± 0.5 kcal/mol

CC[C@H]1[C@H](C#[CH:2])[NH:1]1 → CCC1C2[C-]=[CH:2][NH+:1]21 (ring closure (ring of 4)): formed N1–C2; barrier 67.8 ± 0.5 kcal/mol   ΔE = 65.8 ± 0.5 kcal/mol

CC[C@@H:1]1N[C@H]1[C:2]#[CH:3] → CC[C@:1]12N[C@H]1[C:2]2=[CH2:3] (rearrangement): broken C1–H4; formed C1–C2, C3–H4; barrier 84.0 ± 2.1 kcal/mol   ΔE = 17.2 ± 0.5 kcal/mol

CC[C@H]1[C@H]([C:2]#[CH:3])[NH:1]1 → CC[C@H]1[C@H]2[N:1]1[C:2]2=[CH2:3] (rearrangement): broken N1–H4; formed N1–C2, C3–H4; barrier 88.0 ± 0.5 kcal/mol   ΔE = 8.8 ± 0.5 kcal/mol

CC#C/C([OH:1])=[CH:2]/CC → CC#CC(=[O:1])[CH2:2]CC ([1,3] hydrogen shift): broken O1–H3; formed C2–H3; barrier 63.5 ± 0.3 kcal/mol   ΔE = -8.4 ± 0.3 kcal/mol

CC#C/C(=C/[CH2:2][CH3:3])[OH:1] → CC#CC(C=[CH2:2])=[O:1].[CH4:3] (loss of methane): broken O1–H4, C2–C3; formed C3–H4; barrier 66.4 ± 0.3 kcal/mol   ΔE = 11.8 ± 0.3 kcal/mol

CC/[CH:2]=C(\O)C#C[CH3:1] → CC[CH2:2]C(O)=C=C=[CH2:1] ([1,5] hydrogen shift): broken C1–H3; formed C2–H3; barrier 67.9 ± 0.3 kcal/mol   ΔE = 9.8 ± 0.3 kcal/mol

CC/C=C(/[C:2]#[C:1]C)[OH:3] → CC/C=C1/[C:2](=[CH:1]\C)[O:3]1 (rearrangement): broken O3–H4; formed C1–H4, C2–O3; barrier 70.9 ± 0.3 kcal/mol   ΔE = 19.8 ± 0.3 kcal/mol

C[C:1]#C/C(O)=C/[CH2:2]C → C[CH:1]=C=C(O)/C=[CH:2]\C ([1,5] hydrogen shift): broken C2–H3; formed C1–H3; barrier 76.2 ± 0.3 kcal/mol   ΔE = 4.4 ± 0.3 kcal/mol